Loss of formic acid, calculated barrier and reaction energy (gas phase, no zero-point energy; products apart; closed-shell steps only)

(barrier, reaction energy; kcal/mol)
O=C(O)CC1=CC1CCl>>C=C1C=C1CCl.O=CO  78.5 ± 0.6  34.9 ± 0.6
CO/C(F)=N/C(O)O>>COC(=N)F.O=CO  45.2 ± 0.6  -2.1 ± 0.6
O=C(O)CC1=CC1>>C=C1C=C1.O=CO  76.7 ± 0.3  33.0 ± 0.3
CN/C=C(\C)C(O)O>>C/C=C\NC.O=CO  57.2 ± 0.6  2.5 ± 0.6
CN(O)C(C=O)C(=O)F>>C/N=C\C(=O)F.O=CO  41.5 ± 0.6  -30.8 ± 0.6
O=C(O)CC1=C[C@H]1[C@H]1CO1>>C=C1C=C1C1CO1.O=CO  77.1 ± 0.4  32.9 ± 0.4